Calculated barriers (gas phase, electronic energies; relative to separate molecules; ±4 kJ/mol)

Start: C=C=CNCN.CC1N=NCN1

| product | barrier (kJ/mol) | kind |
|---|---|---|
| C=CC(NCN)N1CNC(C)=N1 | 131 | addition |